Calculated reactions, lowest barriers found (gas phase, electronic energies; reactants and products apart; machine-learned potential)

**CC(C=N)(CO)CO**

| product | barrier (kcal/mol) | reaction energy (kcal/mol) | kind |
|---|---|---|---|
| C/C(=C\N)CO.C=O | 36.0 ± 0.6 | +23.5 ± 0.6 | loss of formaldehyde |
| C[C@@]1(CO)CO[C@@H]1N | 56.4 ± 0.6 | +9.6 ± 0.6 |  |
| C=O.CC(C=N)CO | 97.0 ± 0.6 | +20.8 ± 0.6 | loss of formaldehyde |
| CC(O)(C=N)CCO | 104.0 ± 0.6 | -1.4 ± 0.6 |  |


**OCC1(S)N=CPC=C1S**

| product | barrier (kcal/mol) | reaction energy (kcal/mol) | kind |
|---|---|---|---|
| OCc1ncpcc1S.S | 26.8 ± 0.7 | -9.1 ± 0.7 | loss of hydrogen sulfide |
| OCC1([S-])NC=[PH]=CC1=[SH+] | 30.4 ± 0.7 | +13.3 ± 0.7 | [1,3] hydrogen shift |
| C=O.SC1=C(S)N=CPC1 | 44.2 ± 0.7 | +20.0 ± 0.7 | loss of formaldehyde |
| C=O.SC1=CPCN=C1S | 50.1 ± 0.7 | +17.6 ± 0.7 | loss of formaldehyde |
| OCC1(S)N=CPCC1=S | 57.8 ± 0.7 | +0.2 ± 0.7 | [1,3] hydrogen shift |


**CSC(S)CO.S=C(Br)C1CO1**

| product | barrier (kcal/mol) | reaction energy (kcal/mol) | kind |
|---|---|---|---|
| CS[C@@H](CO)S[C@](S)(Br)[C@H]1CO1 | 32.1 ± 0.8 | -13.6 ± 0.8 | addition |


**C=CN/N=C\O.OC(O)=CF**

| product | barrier (kcal/mol) | reaction energy (kcal/mol) | kind |
|---|---|---|---|
| C=CNN[C@@H](O)[C@H](F)C(=O)O | 11.1 ± 0.8 | -38.2 ± 0.8 | addition |
| O=C(O)C(F)CCN/N=C\O | 23.5 ± 0.8 | -52.1 ± 0.8 | addition |
| C=CN/N=C\O.O=C(O)CF | 28.9 ± 0.8 | -26.2 ± 0.8 |  |


**CCC(=S)OCOCl**

| product | barrier (kcal/mol) | reaction energy (kcal/mol) | kind |
|---|---|---|---|
| CCC1(Cl)OCOS1 | 28.3 ± 0.6 | -28.2 ± 0.6 |  |
| C=O.CCC(=O)SCl | 38.1 ± 0.6 | -26.9 ± 0.6 | loss of formaldehyde |
| CC/C(OC[O-])=[S+]/Cl | 47.0 ± 2.1 | +33.5 ± 2.1 | [1,5] shift of a group |
| C/C=C(/S)OCOCl | 65.6 ± 0.6 | +15.4 ± 0.6 | [1,3] hydrogen shift |
| CCC(=S)OC(O)Cl | 66.0 ± 0.6 | -44.9 ± 0.6 |  |


**NC/C(=C\C=S)CCO**

| product | barrier (kcal/mol) | reaction energy (kcal/mol) | kind |
|---|---|---|---|
| N/C=C(\CCO)C1CS1 | 44.0 ± 0.6 | -4.8 ± 0.6 |  |
| C=C/C(=C/C=S)CN.O | 63.6 ± 0.6 | +9.0 ± 0.6 | loss of water |